Calculated reactions and barriers (gas phase, electronic energies; reactants and products apart; closed-shell steps only; from a machine-learned potential)

CC[C:3](C)(C(C)=[CH2:4])[C:2](C)=[CH2:1]>>CC[C:3](C)=C(C)[CH3:4].C[C:2]#[CH:1]
broken C1–H5, C2–C3; formed C4–H5
activation energy 294 ± 2 kJ/mol   ΔE = 143 ± 2 kJ/mol

CCC(C)(C(C)=[CH2:1])[C:2](C)=[CH2:3]>>CC[C@@]1(C)C(C)=[CH:1][CH2:3][C@@H:2]1C
broken C1–H4; formed C1–C3, C2–H4
activation energy 449 ± 2 kJ/mol   ΔE = -82 ± 2 kJ/mol

CC(=[S:1])[C@H:2]1OCC[C@@H]1F>>C/C([SH:1])=[C:2]1\OCCC1F
broken C2–H3; formed S1–H3
activation energy 238 ± 3 kJ/mol   ΔE = -7 ± 3 kJ/mol

CC(=S)[C@H:1]1OCC[C@@H:2]1[F:3]>>CC(=S)[C:1]1=[CH:2]CCO1.[FH:3]
broken C1–H4, C2–F3; formed F3–H4
activation energy 270 ± 3 kJ/mol   ΔE = 28 ± 3 kJ/mol

CC(=[S:1])[C@H:2]1OC[CH2:3][C@@H:4]1F>>C/C([SH:1])=[CH:2]/OC/[CH:3]=[CH:4]\F
broken C2–C4, C3–H5; formed S1–H5
activation energy 274 ± 3 kJ/mol   ΔE = 88 ± 3 kJ/mol

CC(=S)[C@@H]1[C@@H](F)[CH2:3][CH2:2][O:1]1>>CC(=S)[C@H]([C@@H](F)[CH:3]=[CH2:2])[OH:1]
broken O1–C2, C3–H4; formed O1–H4
activation energy 355 ± 3 kJ/mol   ΔE = 34 ± 3 kJ/mol

C[C:3]([C@H](F)C#N)([C@@H:2](Br)C#[CH:1])[CH3:4]>>Br[CH:2]=C=[CH2:1].C[C:3](C(F)C#N)=[CH2:4]
broken C2–C3, C4–H5; formed C1–H5
activation energy 265 ± 3 kJ/mol   ΔE = 111 ± 3 kJ/mol

CC(C)([C@@H](Br)[C:2]#[CH:1])[C@H:3](F)C#N>>CC1(C)[C@@H](Br)[C:2](=[CH2:1])[C@@:3]1(F)C#N
broken C3–H4; formed C1–H4, C2–C3
activation energy 383 ± 3 kJ/mol   ΔE = -56 ± 3 kJ/mol

C#C[C@H:1](Br)[C:2](C)(C)[C@H:3](F)C#N>>C#C[CH2:1]Br.C[C:2](C)=[C:3](F)C#N
broken C1–C2, C3–H4; formed C1–H4
activation energy 432 ± 3 kJ/mol   ΔE = 88 ± 3 kJ/mol

CC(C)([C@@H](F)[C:3]#[N:4])[C@H:2](Br)C#[CH:1]>>CC1(C)C(F)[C:3](=[NH:4])[CH:1]=C=[C:2]1Br
broken C2–H5; formed C1–C3, N4–H5
activation energy 432 ± 3 kJ/mol   ΔE = 65 ± 3 kJ/mol

CC(C)=[C:1]=C=[N:2][CH2:3][NH2:4]>>CC(C)=[CH:1]C#[N:2].[CH2:3]=[NH:4]
broken N2–C3, N4–H5; formed C1–H5
activation energy 90 ± 2 kJ/mol   ΔE = -80 ± 2 kJ/mol

CC(C)=[C:1]=C=[N:2][CH2:3]N>>CC(C)=[C:1](C#[N:2])[CH2:3]N
broken N2–C3; formed C1–C3
activation energy 159 ± 2 kJ/mol   ΔE = -168 ± 2 kJ/mol

CC(C)=C=C=[N:1][CH2:2][NH2:3]>>CC(C)=C=C=[NH:1].[CH2:2]=[NH:3]
broken N1–C2, N3–H4; formed N1–H4
activation energy 270 ± 2 kJ/mol   ΔE = 89 ± 2 kJ/mol

CN(C)c1cc(P(C)C)[n:2][nH:1]1>>CN(C)c1cc(P(C)C)[nH:2][n:1]1
broken N1–H3; formed N2–H3
activation energy 192 ± 3 kJ/mol   ΔE = -15 ± 3 kJ/mol

O[CH:1]1C=N[O:2][S:3][CH2:4]1>>O/[CH:1]=C\N=[O:2].[S:3]=[CH2:4]
broken C1–C4, O2–S3
activation energy 168 ± 2 kJ/mol   ΔE = 118 ± 2 kJ/mol

OC1[CH:1]=N[O:2][S:3][CH2:4]1>>OC([CH2:1]N=[O:2])[CH:4]=[S:3]
broken O2–S3, C4–H5; formed C1–H5
activation energy 270 ± 2 kJ/mol   ΔE = 40 ± 2 kJ/mol

C1SO[N:3]=[CH:2]C1[OH:1]>>C1SO[NH:3][C@@H:2]2[C@H]1[O:1]2
broken O1–H4; formed O1–C2, N3–H4
activation energy 309 ± 2 kJ/mol   ΔE = 68 ± 2 kJ/mol

C=C(N(N)CCl)[CH:1]([SH:2])[Br:3]>>C=C(N(N)CCl)[CH:1]=[S:2].[BrH:3]
broken C1–Br3, S2–H4; formed Br3–H4
activation energy 143 ± 3 kJ/mol   ΔE = 59 ± 3 kJ/mol

NN(CCl)C(=[CH2:1])[CH:2](S)[Br:3]>>NN(CCl)/C([CH2:1][Br:3])=[CH:2]\S
broken C2–Br3; formed C1–Br3
activation energy 152 ± 9 kJ/mol   ΔE = -14 ± 3 kJ/mol

NN(CCl)[C:2](C(Br)[SH:3])=[CH2:1]>>NN(CCl)[C@:2]1([CH3:1])[C@H](Br)[S:3]1
broken S3–H4; formed C1–H4, C2–S3
activation energy 190 ± 3 kJ/mol   ΔE = -13 ± 3 kJ/mol

SC(Br)C(N(CCl)[NH2:2])=[CH2:1]>>SC(Br)/C(=[N+](/CCl)[NH-:2])[CH3:1]
broken N2–H3; formed C1–H3
activation energy 336 ± 3 kJ/mol   ΔE = 64 ± 3 kJ/mol

CC(=N)C[CH:1]=[O:2].ClC1=CC=[C:3]=C1>>CC(=N)C[C@H:1]1[O:2][C@:3]12C=CC(Cl)=C2
formed C1–C3, O2–C3
activation energy 25 ± 9 kJ/mol   ΔE = -306 ± 9 kJ/mol

CC(=N)C[CH:1]=O.ClC1=[CH:2]C=[C:3]=C1>>CC(=N)C[C:1](=O)[CH:2]1C=[CH:3]C=C1Cl
broken C1–H4; formed C1–C2, H4–C3
activation energy 169 ± 9 kJ/mol   ΔE = -404 ± 9 kJ/mol